Loss of formaldehyde, calculated (gas phase, no zero-point energy; closed-shell steps only; ±2 kJ/mol)

barrier in kJ/mol
COC(N)C1=CC1 | C=O.NC=C1CC1 | 165
OCN[C@H]1COC[C@H](S)C1=S | C=O.N[C@H]1COC[C@H](S)C1=S | 195
CCSC(=S)C(C)(O)OC | C=O.CCS/C(S)=C(\C)O | 203
CC(=C=O)C(Cl)CO | C/C(C=O)=C\Cl.C=O | 253
CCOP1CC1CO | C/C=P\OCC.C=O | 269
OCCC(O)Cl | C=O.CC(O)Cl | 399